Isomers, calculated energies in kcal/mol (gas phase, no zero-point energy; best shapes found; ±0.6 kcal/mol)

isomer,energy
C/N=C1/S[C@H](C)C[C@@H]1C,0.0
C/N=C1\C[C@@H](S)C[C@@H]1C,3.5
C=CCC(C)C(=S)NC,5.3
CN[C@]12C[C@H](C[C@@H]1C)S2,11.0

isomer,energy
C=C1OC(C)(Br)C=C1S,0.0
CC1=C(Br)[C@H]2S[C@@]2(C)O1,1.4
C=C1OC(C)=C(Br)C1S,7.1
C=C/C(S)=C(/Br)C(C)=O,7.6
C=C1O[C@H](C)[C@@]2(Br)S[C@@H]12,8.3
C=C(S)/C=C(/Br)C(C)=O,11.7
C=C1O[C@]2(C)S[C@H]1[C@@H]2Br,11.8
C=C1[C@H](S)[C@]1(Br)C(C)=O,28.9
C=C1O[C@]2(C)[C@H](S)[C@]12Br,40.8

isomer,energy
OB(O)CC(=[OH+])O[B-](F)(F)F,0.0
C=C(O)[O+](B(O)O)[B-](F)(F)F,15.4
OB(O)/C=C(/O)[OH+][B-](F)(F)F,22.9
OB1CC(O)(O)[O+]1[B-](F)(F)F,28.5
OB1CC(O)([OH+][B-](F)(F)F)O1,35.2

isomer,energy
COCC(=O)CNN,0.0
COC/C(O)=C/NN,7.4
CO/C=C(/O)CNN,11.5